Computed reactions, easiest found (gas phase, electronic energies; products apart; ±0.6 kcal/mol)

# C=C(C)[C@](C)(S)[C@H](C)F
* C[C@H](F)[C@@]1(C)SC1(C)C, barrier 52 kcal/mol   ΔE -7 kcal/mol
* C=C(C)C(C)=S.CCF, barrier 86 kcal/mol   ΔE 17 kcal/mol